Isomers by computed energy, kJ/mol (gas phase, no zero-point energy; best shapes found; machine-learned potential, ±3 kJ/mol)

| isomer | energy |
|---|---|
| CC1(C)C=NC(N)O1 | 0 |
| CC(C)(C=N)OC=N | 43 |
| CC(C)=CNNC=O | 86 |

| isomer | energy |
|---|---|
| C=C/C=C(\O)S(C)(=O)=O | 0 |
| CS(=O)(=O)C(=O)C1CC1 | 1 |
| CS(=O)(=O)C(O)=C1CC1 | 88 |
| C=S(=O)(O)C(=O)C1CC1 | 183 |